Calculated relative energies of isomers, kcal/mol (gas phase, electronic energies; best shapes found; from a machine-learned potential, ±0.6 kcal/mol)

isomer,energy
O=C(O)CC/C=N/O,0.0
O=C1CCC(NO)O1,3.4
O=C(O)C/C=C/NO,14.1
O/N=C/CC=C(O)O,23.1
ONC1CC=C(O)O1,27.1

isomer,energy
C/C=C1\NC(C)CO1,0.0
CC(=C=O)CC(C)N,2.1
CC#COC(N)CC,31.4
CC#COCC(C)N,39.1
C[C@@H]1[C]OC[C@H](N)C1,48.0
CC#CO[CH-]C(C)[NH3+],105.1

isomer,energy
CCCC(=CCl)CCC,0.0
CCC[C@@]1(CCl)C[C@H]1C,5.6
CCC[C@@]1(CCl)C[C@@H]1C,6.2

isomer,energy
NC1=CC=CCC1,0.0
NC1=CCCC=C1,2.2
CC1C=CC(N)=C1,3.5
NC1C=CCC=C1,7.2
C=C1C=CC(N)C1,8.4
NC1=C[C@@H]2C[C@@H]2C1,13.3
N[C@@]12C=CC[C@@H]1C2,17.2

isomer,energy
CC1OCOP1,0.0
CC(P)OC=O,1.1
CC1O[PH2]1C=O,50.5

isomer,energy
C=CCC(BC)=C=N,0.0
B=C1CCCN=C1C,8.5
CBC1=C=NCCC1,12.0